Calculated reaction energies (gas phase, no zero-point energy; relative to separate molecules; products apart, ions in contact; closed-shell steps only; from a machine-learned potential)

{"reactant": "CSC(C)(C[SiH3])NO", "reactions_kcal_mol": [{"product": "CSC1(C)C[SiH2]ON1.[H][H]", "reaction_energy": -7.2, "error": 0.6, "type": "loss of hydrogen"}, {"product": "C/C(C[SiH3])=N\\O.CS", "reaction_energy": 6.6, "error": 0.6, "type": "loss of methanethiol"}, {"product": "CSNC(C)(O)C[SiH3]", "reaction_energy": -30.4, "error": 0.6}, {"product": "C=C(C[SiH3])SC.NO", "reaction_energy": 20.4, "error": 0.6}]}


{"reactant": "C=C(F)N(N)S.N#COC1OP1", "reactions_kcal_mol": [{"product": "C=C(F)N(S)NC(=N)OC1OP1", "reaction_energy": -31.4, "error": 0.8, "type": "addition"}]}


{"reactant": "CC(Cl)CCBr", "reactions_kcal_mol": [{"product": "C=CCCBr.Cl", "reaction_energy": 22.4, "error": 0.4, "type": "loss of hydrogen chloride"}, {"product": "C/C=C\\CBr.Cl", "reaction_energy": 21.3, "error": 0.4, "type": "loss of hydrogen chloride"}, {"product": "Br.C=CC(C)Cl", "reaction_energy": 22.8, "error": 0.5, "type": "loss of hydrogen bromide"}, {"product": "ClCCCCBr", "reaction_energy": 2.9, "error": 0.4}, {"product": "Br.CC1(Cl)CC1", "reaction_energy": 29.1, "error": 0.5, "type": "loss of hydrogen bromide"}]}


{"reactant": "C#C[C@@H](CC)[C@@H](C)Cl", "reactions_kcal_mol": [{"product": "C#C/C(=C\\C)CC.Cl", "reaction_energy": 15.0, "error": 0.6, "type": "loss of hydrogen chloride"}, {"product": "C#CC(C=C)CC.Cl", "reaction_energy": 21.7, "error": 0.6, "type": "loss of hydrogen chloride"}, {"product": "C=C.C=C=CC(C)Cl", "reaction_energy": 26.6, "error": 0.6, "type": "loss of ethylene"}, {"product": "C=C=CCC.C=CCl", "reaction_energy": 27.5, "error": 0.6}, {"product": "CC[C@@H]1/C(=C/Cl)[C@@H]1C", "reaction_energy": 5.9, "error": 0.6}, {"product": "CCC1(C(C)Cl)C=C1", "reaction_energy": 18.8, "error": 0.6}, {"product": "CCC=C=CC(C)Cl", "reaction_energy": -1.1, "error": 0.6, "type": "[1,3] shift of a group"}, {"product": "C=C1[C@@H](CC)[C@@]1(C)Cl", "reaction_energy": 5.2, "error": 0.6}]}


{"reactant": "C1=C2CN2CC1.CC(=S)CC=O", "reactions_kcal_mol": [{"product": "C/C(=C\\C=O)SC12CCCN1C2", "reaction_energy": -57.5, "error": 0.8, "type": "addition"}, {"product": "C/C(=C\\C=O)S[C@@H]1CCN2C[C@@H]12", "reaction_energy": -53.8, "error": 0.8, "type": "addition"}, {"product": "C=C(CC=O)S[C@@H]1CCN2C[C@@H]12", "reaction_energy": -50.8, "error": 0.8, "type": "addition"}]}


{"reactant": "CCC1=NOC1(C)CBr", "reactions_kcal_mol": [{"product": "C=C(CBr)/C(CC)=N\\O", "reaction_energy": -4.4, "error": 0.6}, {"product": "CCC(=N/O)/C(C)=C\\Br", "reaction_energy": -4.5, "error": 0.6}, {"product": "CC(=O)CBr.CC=C=N", "reaction_energy": -10.1, "error": 0.6}]}


{"reactant": "CCC(ON)N(C)CO", "reactions_kcal_mol": [{"product": "C=O.CCC(NC)ON", "reaction_energy": 22.4, "error": 0.6, "type": "loss of formaldehyde"}, {"product": "CCC(=O)N(C)CO.N", "reaction_energy": -48.0, "error": 0.6, "type": "loss of ammonia"}, {"product": "C/C=C/ON.CNCO", "reaction_energy": 27.6, "error": 0.6}]}


{"reactant": "C/C(=C/F)OC(C)CO", "reactions_kcal_mol": [{"product": "C=CCO.CC(=O)CF", "reaction_energy": 7.1, "error": 0.6}, {"product": "C/C=C\\O.CC(=O)CF", "reaction_energy": 1.4, "error": 0.6}, {"product": "C/C(O)=C/F.C=CCO", "reaction_energy": 16.0, "error": 0.6}, {"product": "C/C(O)=C/F.C/C=C\\O", "reaction_energy": 10.3, "error": 0.6}, {"product": "C=C(C)O/C(C)=C\\F.O", "reaction_energy": 9.6, "error": 0.6, "type": "loss of water"}]}


{"reactant": "CCC(F)C(=N)C=O", "reactions_kcal_mol": [{"product": "CCC(F)[C]N.[C-]#[O+]", "reaction_energy": 38.9, "error": 0.6, "type": "loss of carbon monoxide"}, {"product": "C/C=C/C(=N)C=O.F", "reaction_energy": 11.8, "error": 0.6, "type": "loss of hydrogen fluoride"}, {"product": "N=C1[C@H](F)CC[C@@H]1O", "reaction_energy": -5.4, "error": 0.6}, {"product": "CCC(C=O)C(=N)F", "reaction_energy": -5.6, "error": 0.6}]}


{"reactant": "C#CN1CCCCC1=O", "reactions_kcal_mol": [{"product": "[c-]1coc2[n+]1CCCC2", "reaction_energy": 11.9, "error": 0.6, "type": "ring closure (ring of 5)"}, {"product": "C=[C-][N+]1=CCCCC1=O", "reaction_energy": 37.9, "error": 0.6, "type": "[1,4] hydrogen shift"}, {"product": "C#CN1CCCC=C1O", "reaction_energy": 19.4, "error": 0.6, "type": "[1,3] hydrogen shift"}, {"product": "C=C=NCCCC=C=O", "reaction_energy": 17.4, "error": 0.6}, {"product": "C#C/N=C/CCCC=O", "reaction_energy": 26.9, "error": 0.6}, {"product": "C#CNC(=O)CCC=C", "reaction_energy": 15.8, "error": 0.6}]}


{"reactant": "CCO/C(N)=C(/CCl)C(C)N", "reactions_kcal_mol": [{"product": "C=C(C(=[NH2+])OCC)C(C)N.[Cl-]", "reaction_energy": -0.2, "error": 0.8, "type": "dissociation"}, {"product": "CC[OH+]/C([NH-])=C(/CCl)C(C)N", "reaction_energy": 53.9, "error": 0.8, "type": "[1,3] hydrogen shift"}, {"product": "C=C.CC(N)/C(CCl)=C(/N)O", "reaction_energy": 16.3, "error": 0.8, "type": "loss of ethylene"}, {"product": "CC[C@@](CCl)(C(N)=O)[C@@H](C)N", "reaction_energy": -30.5, "error": 0.8, "type": "[1,3] shift of a group"}, {"product": "CC=N.CCO/C(N)=C/CCl", "reaction_energy": 15.4, "error": 0.8}]}


{"reactant": "C=CCC(CC)(CC)CO", "reactions_kcal_mol": [{"product": "CCC1(CC)COC(C)C1", "reaction_energy": -14.0, "error": 0.4}, {"product": "CCC1(CC)CCCOC1", "reaction_energy": -12.0, "error": 0.4}, {"product": "C=CCC(CC)CC.C=O", "reaction_energy": 19.6, "error": 0.4, "type": "loss of formaldehyde"}, {"product": "C=C/C=C(/CC)CO.CC", "reaction_energy": 17.6, "error": 0.4, "type": "loss of ethane"}, {"product": "C=CC/C(=C\\C)CO.CC", "reaction_energy": 20.9, "error": 0.4, "type": "loss of ethane"}, {"product": "C#C.CCC(C)(CC)CO", "reaction_energy": 37.4, "error": 0.4, "type": "loss of acetylene"}]}